[1,3] hydrogen shift, calculated (gas phase, electronic energies; closed-shell steps only; ±0.6 kcal/mol)

reaction energy, barrier in kcal/mol
COC(C)(C)NCS → COC(C)(C)[NH2+]C[S-]: 23, 31
COC(/N=N/S)=C(/C)NO → CO/C(NN=S)=C(/C)NO: 5, 34
O=C(S)C(Cl)C/N=C(/O)S → O=C(S)NCC(Cl)C(=O)S: -15, 35
NC(=S)C(N)N → N=C(S)C(N)N: 12, 42
O=C=C1C(=O)NCCC1P → O=C=C1C(O)=NCCC1P: 10, 44
O=C=C1C(=O)NOCC1F → O=C=C1C(O)=NOCC1F: 6, 46
O=CNC(=O)CO → O=C(CO)/N=C/O: 12, 46
O=CNC(=O)CO → O=C/N=C(/O)CO: 16, 47
C=C=C(O)C(N)(CC)PN → C=CC(=O)C(N)(CC)PN: -23, 49
CNC(=O)C(=O)C(C)(C)CF → C/N=C(/O)C(=O)C(C)(C)CF: 19, 53
CCN/C(NC)=C(\C)CC → CC/N=C(\NC)C(C)CC: -7, 55
OCCCC/C(=C\F)NS → OCCCC/C(CF)=N\S: -9, 55
C=C(N)/C(Cl)=C/O → CC(=N)/C(Cl)=C/O: -6, 60
C=C(N)N(Cl)C(=O)OC(C)=O → CC(=N)N(Cl)C(=O)OC(C)=O: -7, 60
CSC(=C=O)CBr → CS/C(C=O)=C\Br: 1, 63
CCC1=CC1/C(C)=C\Cl → CCC1=C(/C(C)=C\Cl)C1: -3, 63
NC(=O)/C=C/O → NC(O)=C=CO: 40, 64
O/C=C\C1CCC1 → O=CCC1CCC1: -9, 64
CC1=C(Cl)SC(=N)CC1 → CC1=C(Cl)SC(N)=CC1: 5, 66
CCC(S)CC=O → CCC(S)/C=C/O: 7, 69
CCC(=O)C(C)=C=C(C)C → C=C(C)/C=C(/C)C(=O)CC: -5, 70
CCC(=O)C1(O)CON1 → C/C=C(/O)C1(O)CON1: 16, 78
CC(C)(F)CC(=O)F → CC(C)(F)/C=C(\O)F: 21, 80
CC1/C(=N\O)CCN1C → C[C@H]1[C@@H](N=O)CCN1C: 18, 82
N#CC1=CC(=O)C1=O → N#CC1=C=C(O)C1=O: 59, 89